Computed reactions and their energies (electronic energies, gas phase; relative to separate molecules; products apart, ions in contact; closed-shell steps only; from a machine-learned potential, ±0.6 kcal/mol)

Reactant: CS(=O)CC(N)([O-])F
Product: CS(C)=O.N=C([O-])F
Reaction energy: -8 kcal/mol

Reactant: CS(=O)CC(N)([O-])F
Product: CS(=O)CC(=N)O.[F-]
Reaction energy: 20 kcal/mol

Reactant: CS(=O)CC(N)([O-])F
Product: CS(=O)/C=C(\N)[O-].F
Reaction energy: -13 kcal/mol


Reactant: C=C([O-])[Si](C)(C)C
Product: C[Si](C)(C)C[C-]=O
Reaction energy: 26 kcal/mol

Reactant: C=C([O-])[Si](C)(C)C
Product: [CH2-][Si](C)(C)C(C)=O
Reaction energy: 23 kcal/mol

Reactant: C=C([O-])[Si](C)(C)C
Product: [CH-]=C(O)[Si](C)(C)C
Reaction energy: 36 kcal/mol

Reactant: C=C([O-])[Si](C)(C)C
Product: C=C(OC)[Si-](C)C
Reaction energy: 46 kcal/mol


Reactant: C=C=C1N[C@H](O)[C@]1(C)O
Product: C=C=C(N)C(C)(O)C=O
Reaction energy: -14 kcal/mol

Reactant: C=C=C1N[C@H](O)[C@]1(C)O
Product: CC#CNC(O)C(C)=O
Reaction energy: -12 kcal/mol

Reactant: C=C=C1N[C@H](O)[C@]1(C)O
Product: C=C[C@@]12N[C@H](O)[C@]1(C)O2
Reaction energy: -2 kcal/mol

Reactant: C=C=C1N[C@H](O)[C@]1(C)O
Product: C=CC(=N)C(C)(O)C=O
Reaction energy: -29 kcal/mol

Reactant: C=C=C1N[C@H](O)[C@]1(C)O
Product: C=C=C1N=CC1(C)O.O
Reaction energy: 21 kcal/mol


Reactant: N/C=C(\S)OCN
Product: N/C=C(\[S-])[OH+]CN
Reaction energy: 33 kcal/mol


Reactant: N/C(Br)=C(/F)C1CC1
Product: Br.N=C=C(F)C1CC1
Reaction energy: 29 kcal/mol

Reactant: N/C(Br)=C(/F)C1CC1
Product: CC/C=C(\F)C(=N)Br
Reaction energy: -16 kcal/mol

Reactant: N/C(Br)=C(/F)C1CC1
Product: C=C/C=C(/F)C(N)Br
Reaction energy: -10 kcal/mol

Reactant: N/C(Br)=C(/F)C1CC1
Product: N=C(Br)C(F)=C1CC1.[H][H]
Reaction energy: 38 kcal/mol

Reactant: N/C(Br)=C(/F)C1CC1
Product: F.NC(Br)=C=C1CC1
Reaction energy: 34 kcal/mol


Reactant: C=C1C[C@H](P)C=C[C@H]1Cl
Product: C=C(C)C(Cl)/C=C\C=P
Reaction energy: 17 kcal/mol

Reactant: C=C1C[C@H](P)C=C[C@H]1Cl
Product: C=C1CC=CC=C1Cl.P
Reaction energy: 20 kcal/mol

Reactant: C=C1C[C@H](P)C=C[C@H]1Cl
Product: C[C@@]12C[C@@H](C=C[C@H]1Cl)P2
Reaction energy: -4 kcal/mol

Reactant: C=C1C[C@H](P)C=C[C@H]1Cl
Product: C[C@@]12CC(P)=C[C@@H]1[C@H]2Cl
Reaction energy: 9 kcal/mol

Reactant: C=C1C[C@H](P)C=C[C@H]1Cl
Product: Cl[C@@H]1C=C[C@@H]2C[C@@H]1CP2
Reaction energy: 57 kcal/mol


Reactant: CCO/C=N/O.CN1C2=NN21
Product: CCO/C=N/OC1=[NH+][N-]N1C
Reaction energy: -52 kcal/mol


Reactant: S=C1OCC1CS
Product: C=CCS.O=C=S
Reaction energy: -16 kcal/mol

Reactant: S=C1OCC1CS
Product: S[C@]12OC[C@H]1CS2
Reaction energy: 14 kcal/mol

Reactant: S=C1OCC1CS
Product: OCC1CSC1=S
Reaction energy: -7 kcal/mol

Reactant: S=C1OCC1CS
Product: C=S.SC1=CCO1
Reaction energy: 51 kcal/mol

Reactant: S=C1OCC1CS
Product: SCC1=C(S)OC1
Reaction energy: 22 kcal/mol

Reactant: S=C1OCC1CS
Product: C=O.S=C=CCS
Reaction energy: 31 kcal/mol

Reactant: S=C1OCC1CS
Product: C=S.S=C1CCO1
Reaction energy: 29 kcal/mol


Reactant: CC(=S)n1oc(=O)cc1C
Product: CC(=S)/N=C(\C)C1OC1=O
Reaction energy: 10 kcal/mol

Reactant: CC(=S)n1oc(=O)cc1C
Product: C=C(S)n1oc(=O)cc1C
Reaction energy: 15 kcal/mol

Reactant: CC(=S)n1oc(=O)cc1C
Product: C=C=S.CC1=NOC(=O)C1
Reaction energy: 30 kcal/mol

Reactant: CC(=S)n1oc(=O)cc1C
Product: CC(=S)C1C(=O)ON=C1C
Reaction energy: 3 kcal/mol


Reactant: C=CC(C)/C(C=N)=N\C
Product: C=N[C@@]1(C=N)[C@@H](C)[C@H]1C
Reaction energy: 7 kcal/mol

Reactant: C=CC(C)/C(C=N)=N\C
Product: C=NC1(C=N)[C@H](C)[C@H]1C
Reaction energy: 7 kcal/mol

Reactant: C=CC(C)/C(C=N)=N\C
Product: C.C=C/C=C(/C=N)N=C
Reaction energy: 14 kcal/mol


Reactant: COC1(O)CC=NOC1(C)C
Product: CC1(C)ON=CCC1=O.CO
Reaction energy: 12 kcal/mol

Reactant: COC1(O)CC=NOC1(C)C
Product: CC1(C)ON=CC=C1O.CO
Reaction energy: 17 kcal/mol

Reactant: COC1(O)CC=NOC1(C)C
Product: COC1=CC=NOC1(C)C.O
Reaction energy: 12 kcal/mol

Reactant: COC1(O)CC=NOC1(C)C
Product: C/C=N\OC(C)(C)C(=O)OC
Reaction energy: -9 kcal/mol


Reactant: C=C[C@H](C)[Si@@H](C=C)C=S
Product: C=C[C@H](C)[Si@@]1(C=C)CS1
Reaction energy: -24 kcal/mol

Reactant: C=C[C@H](C)[Si@@H](C=C)C=S
Product: C=C[Si]1(C=S)[C@@H](C)[C@@H]1C
Reaction energy: 7 kcal/mol

Reactant: C=C[C@H](C)[Si@@H](C=C)C=S
Product: C=C[Si]12[CH-][S+]1CCC2C
Reaction energy: 10 kcal/mol

Reactant: C=C[C@H](C)[Si@@H](C=C)C=S
Product: CC1=CC[C@H](C)[Si@H]1C=S
Reaction energy: -20 kcal/mol

Reactant: C=C[C@H](C)[Si@@H](C=C)C=S
Product: C=C[C@@H]1CCC[Si@H]1C=S
Reaction energy: -16 kcal/mol